Loss of methane: 6 computed examples (electronic energies, gas phase; products apart; closed-shell steps only)

(reaction energy, barrier; kcal/mol)
CC(C)(N)C=C=N | C.C/C(N)=C\C#N | -15.4 ± 0.5 | 74.1 ± 0.5
C=CN(C)/C(F)=C\C=O | C.C=C/N=C(\F)C=C=O | 6.3 ± 0.6 | 81.7 ± 0.6
CCNC(C)N | C.CCNC=N | 5.6 ± 0.4 | 85.6 ± 2.0
CC1(N)CCCNC1 | C.N=C1CCCNC1 | 16.1 ± 0.6 | 91.8 ± 2.1
C[C@@H]1CC[C@@](C)(O)[C@@](C)(O)O1 | C.C[C@@H]1CC[C@@](C)(O)C(=O)O1 | 4.7 ± 0.4 | 91.8 ± 0.5
CC(=O)NC(C)C | C.C/C=N\C(C)=O | 27.2 ± 0.5 | 100.3 ± 0.5